[1,4] hydrogen shift, calculated barrier and reaction energy (gas phase, electronic energies; closed-shell steps only; from a machine-learned potential)

barrier, reaction energy in kcal/mol
- CN/C=C(/[O-])C(Cl)=[N+]=N → C/N=C/C(=O)C(Cl)N=N: 15.9 ± 0.6, -23.7 ± 0.7
- C/C(=C\O)C(C)C(=O)N=S → CC(=C\O)/C(C)=C(/[O-])N=[SH+]: 34.0 ± 2.2, +21.9 ± 2.1
- CC(=O)C(=C=C=C=N)NO → CC(=O)/C(C=C=C=N)=[NH+]/[O-]: 34.2 ± 0.8, -12.9 ± 0.7
- BC(N)C(=C)C=O → [BH2-]=C(N)C(=C)C=[OH+]: 35.0 ± 0.5, +27.6 ± 2.2
- C=C(NN)/C(O)=C/C → C/C=C([O-])/C(C)=[NH+]/N: 36.9 ± 0.6, +21.1 ± 0.6
- O=C1CC(=S)OP1 → [O-]C1=POC(=[SH+])C1: 58.3 ± 2.1, +23.8 ± 0.5
- C=CC(C)P(C)N=C → C=C/C(C)=P(\C)=N/C: 60.7 ± 0.6, +18.4 ± 0.6
- C=C(C)P(C)Cl → C=P(Cl)=C(C)C: 69.6 ± 0.5, +45.0 ± 0.4
- C=C1N=C(C)SN1 → C=C1N=S=C(C)N1: 72.3 ± 0.5, +16.8 ± 0.5
- C/C=C1/CC(C)OCO1 → CCC1=[O+][CH-]OC(C)C1: 77.3 ± 0.4, +48.4 ± 0.4
- C=C1C=C(O)OC2COCN12 → C[C-]1C=C(O)OC2COC=[N+]12: 79.7 ± 2.2, +33.8 ± 0.8
- CC1=C(N)CN(C)C1 → CC1=C([NH-])C[NH+](C)C1: 90.2 ± 0.6, +43.9 ± 0.6